Loss of ammonia: 6 computed examples (gas phase, electronic energies; products apart; closed-shell steps only; from a machine-learned potential, ±0.03 eV)

(barrier, reaction energy; eV)
C[C@@H](C(N)=O)[C@@H](N)O → CC(C=O)C(N)=O.N: 1.65, 0.55
CC[Si@@H](OC)[C@@H](C)ON → C=CO[SiH](CC)OC.N: 1.74, -2.31
CNN=C=C=C(F)C(N)O → CNN=C=C=C(F)C=O.N: 1.83, 0.43
C=C(CC[C@@H](C)N)[C@](C)(F)[SiH3] → C=C(C/C=C\C)C(C)(F)[SiH3].N: 3.28, 0.69
C[C@@H]1C[C@H](N)[C@H]1N → C[C@@H]1C=C[C@H]1N.N: 3.30, 0.98
C[C@@H]1C[C@H](N)[C@H]1N → CC1=CC(N)C1.N: 3.39, 0.85